Calculated reactions, lowest barriers found (gas phase, electronic energies; relative to the pair in contact; products in contact; ±3 kJ/mol)

**CS(=O)(=O)OCCCO.[Cl-]**

| product | barrier (kJ/mol) | reaction energy (kJ/mol) | kind |
|---|---|---|---|
| CS(=O)(=O)[O-].OCCCCl | 65 | -89 | substitution at carbon |
| CCl.O=S([O-])OCCCO | 123 | 46 | substitution at carbon |
| C=CCO.CS(=O)(=O)O.[Cl-] | 123 | -57 |  |
| C=C.C=O.CS(=O)(=O)[O-].Cl | 134 | 46 |  |
| OCCCl.[CH2-]OS(C)(=O)=O | 298 | 276 | substitution at carbon |

---

**CS(=O)(=O)OCc1cccs1.[C-]#N**

| product | barrier (kJ/mol) | reaction energy (kJ/mol) | kind |
|---|---|---|---|
| C#N.C=S(=O)([O-])OCc1cccs1 | 42 | 24 | hydrogen transfer between molecules |
| CS(=O)OCc1cccs1.N#C[O-] | 254 | -57 | substitution at oxygen |